Addition: 6 computed examples (electronic energies, gas phase; relative to separate molecules; closed-shell steps only; ±3 kJ/mol)

reaction energy, barrier in kJ/mol
C=CN=C=O.O=C(F)OON1NS1>>C/C=N\C(=O)N1SN1OOC(=O)F  -42  176
NCC1=CCO1.S=C1CN=CS1>>S=C1CNC(NCC2=CCO2)S1  -48  174
CCCNS.CP(C)CC=N>>CCCNSNCCP(C)C  -64  176
C=CC1CB1N.CP1CNCO1>>CP1CN[C@@H](CC[C@H]2CB2N)O1  -113  385
C#CCC#N.N=C=CN=O>>C=C(CC#N)C(C#N)N=O  -238  92
C1=CCPC1.N=C=NC1CN1>>N=CN(C1CN1)P1CC=CC1  -113  198